Computed reactions and their energies (gas phase, electronic energies; reactants and products apart; closed-shell steps only; from a machine-learned potential, ±0.6 kcal/mol)

C=[C:1]1[O:2][CH2:3][O:4][C:5](=O)[O:6]1 → C=[C:1]=[O:6].O=[C:5]=[O:4].[O:2]=[CH2:3] (fragmentation): broken C1-O2, C3-O4, C5-O6; reaction energy +7 kcal/mol

O=[C:2]1OCOC(=[CH2:1])[O:3]1 → O=[C:2]1OCOC(=[O:3])[CH2:1]1 ([1,3] shift of a group): broken C2-O3; formed C1-C2; reaction energy -24 kcal/mol

C=C1O[CH2:1][O:2][C:3](=O)O1 → C=C(O[CH:1]=[O:2])O[CH:3]=O (rearrangement): broken C1-H4, O2-C3; formed C3-H4; reaction energy +2 kcal/mol


CCN(O)[C:1]1([OH:2])CCC[S:3]1 → CCN(O)[C:1](CCC[SH:3])=[O:2] (rearrangement): broken C1-S3, O2-H4; formed S3-H4; reaction energy -6 kcal/mol

C[CH2:1][N:2](C1(O)CCCS1)[OH:3] → C/[CH:1]=[N:2]\C1(O)CCCS1.[OH2:3] (loss of water): broken C1-H4, N2-O3; formed O3-H4; reaction energy -20 kcal/mol

OC1([N:3](O)[CH2:2][CH3:1])CCCS1 → OC1([NH:3]O)CCCS1.[CH2:1]=[CH2:2] (loss of ethylene): broken C1-H4, C2-N3; formed N3-H4; reaction energy +22 kcal/mol

CCN(O)[C:1]1([OH:2])SCC[CH2:3]1 → CCN(O)[C:1](SCC[CH3:3])=[O:2] (rearrangement): broken C1-C3, O2-H4; formed C3-H4; reaction energy -8 kcal/mol


C=C1C[CH:1]([O:2][NH2:3])C(N)=[N:4]1 → C=C1C[CH:1]=C(N)[NH:4]1.[O:2]=[NH:3] (fragmentation): broken C1-O2, N3-H5; formed N4-H5; reaction energy +39 kcal/mol

C=C1CC(ON)C([NH2:1])=[N:2]1 → C=C1CC(ON)C(=[NH:1])[NH:2]1 ([1,3] hydrogen shift): broken N1-H3; formed N2-H3; reaction energy +2 kcal/mol

C=C1C[CH:1]([O:2][NH2:3])C(N)=N1 → C=C1C[C:1](=[O:2])C(N)=N1.[NH3:3] (loss of ammonia): broken C1-H4, O2-N3; formed N3-H4; reaction energy -37 kcal/mol

NC1=N[C:2](=[CH2:1])CC1O[NH2:3] → NC1=N[C@:2]2([CH3:1])C[C@H]1O[NH:3]2 (rearrangement): broken N3-H4; formed C1-H4, C2-N3; reaction energy -4 kcal/mol

NO[CH:2]1CC(=[CH2:1])N=C1N → NO[C:2]1=C(N)N=C([CH3:1])C1 ([1,5] hydrogen shift): broken C2-H3; formed C1-H3; reaction energy +7 kcal/mol

C=C1C[CH:1](ON)[C:2]([NH2:3])=N1 → C=C(C[CH2:1]ON)N=[C:2]=[NH:3] (rearrangement): broken C1-C2, N3-H4; formed C1-H4; reaction energy +23 kcal/mol


CO[C:1]1=[N:2]CS1.C[C:3]1=C(F)[NH:4]O1 → CO[C@:1]1([C@:3]2(C)O[N:4]=C2F)SC[NH:2]1 (addition): broken N4-H5; formed C1-C3, N2-H5; reaction energy -31 kcal/mol

CO[C:1]1=N[CH2:2]S1.C[C:3]1=[C:4](F)NO1 → CO[C@@:1]1([C@@:4]2(F)NO[C@@H:3]2C)N=[CH:2]S1 (addition): broken C2-H5; formed C1-C4, H5-C3; reaction energy -28 kcal/mol